Isomers, calculated energies in kJ/mol (gas phase, no zero-point energy; best shapes found; from a machine-learned potential)

| isomer | energy |
|---|---|
| CC(C)B1NSC1S | 0 |
| CC(C)B(C=S)NS | 2 ± 2 |
| CC(C)[B-]1([NH+]=S)CS1 | 63 ± 9 |

---

| isomer | energy |
|---|---|
| CC(=C=S)N/C=C\N | 0 |
| CC#CSC(N)C=N | 13 ± 2 |
| CC(=C=S)[C@H]1N[C@H]1N | 24 ± 2 |

---

| isomer | energy |
|---|---|
| CC(=O)OC(C)=O | 0 |
| CC(=O)COC=O | 63 ± 1 |
| CC(=O)OCC=O | 65 ± 1 |
| CC(=O)OC1CO1 | 144 ± 1 |
| C=C(O)OC1CO1 | 248 ± 1 |

---

| isomer | energy |
|---|---|
| NCC1=NCC=CS1 | 0 |
| NC[C@]12N=CC[C@H]1S2 | 8 ± 2 |
| NCC1=NC[C@H]2S[C@@H]12 | 10 ± 2 |
| N/C=C1/NCC=CS1 | 43 ± 2 |
| NCC1=N[CH-]C=C[SH+]1 | 189 ± 2 |